Calculated reactions, lowest barriers found (electronic energies, gas phase; closed-shell steps only; machine-learned potential, ±3 kJ/mol)

{
 "reactant": "CC1C=C=N/C(=N\\CP)C1",
 "reactions_kj_mol": [
  {
   "product": "[C-]#[N+]/C(CC(=C)C)=N\\CP",
   "reaction_energy": -62,
   "barrier": 238
  },
  {
   "product": "CC1C=CN=C(/N=C/P)C1",
   "reaction_energy": -157,
   "barrier": 256,
   "type": "[1,5] hydrogen shift"
  }
 ]
}